Computed activation energies (gas phase, electronic energies; relative to separate molecules; ±0.9 kcal/mol)

reactant: CC1=CSCC1.CNC(C)PN
product: C[C@@H]1CCS[C@H]1N(C)[C@H](C)PN
barrier: 53.0 kcal/mol

reactant: CC1=CSCC1.CNC(C)PN
product: C[C@@H](NC[C@@]1(C)CCSC1)PN
barrier: 89.2 kcal/mol